Calculated reactions, lowest barriers found (electronic energies, gas phase; reactants and products apart; machine-learned potential)

Reactions of C=C(N=O)ONC
* C=N.CC(=O)N=O, barrier 126 ± 2 kJ/mol, energy change -112 ± 9 kJ/mol
* CNOC1=NOC1, barrier 153 ± 2 kJ/mol, energy change -5 ± 2 kJ/mol

---

Reactions of CP(C)[C@H]1O[C@H]1S
* CP(C)C(O)C=S, barrier 158 ± 2 kJ/mol, energy change -70 ± 2 kJ/mol
* CP(C)C(S)C=O, barrier 187 ± 9 kJ/mol, energy change -98 ± 2 kJ/mol
* CC(C=O)P(C)S, barrier 274 ± 2 kJ/mol, energy change -150 ± 2 kJ/mol

---

Reactions of CC[C@H]1O[C@@H]1N(C)C
* CCC=O.[CH]N(C)C, barrier 151 ± 2 kJ/mol, energy change 157 ± 2 kJ/mol
* CCC(O)[C]N(C)C, barrier 193 ± 2 kJ/mol, energy change 87 ± 2 kJ/mol
* C/C=C/C(O)N(C)C, barrier 263 ± 2 kJ/mol, energy change -34 ± 2 kJ/mol
* C/C=C\C(O)N(C)C, barrier 273 ± 2 kJ/mol, energy change -37 ± 2 kJ/mol
* CCCC(=O)N(C)C, barrier 281 ± 9 kJ/mol, energy change -159 ± 2 kJ/mol
* CN(C)C(O)C1CC1, barrier 313 ± 2 kJ/mol, energy change -12 ± 2 kJ/mol

---

Reactions of C=C(N=O)C1C=C(C)N1
* C=C(/C=C/C(C)=N)N=O, barrier 110 ± 3 kJ/mol, energy change -76 ± 3 kJ/mol
* CC1=N[C@H]2[C@@H]1[C@]2(C)N=O, barrier 220 ± 9 kJ/mol, energy change 49 ± 3 kJ/mol
* C=C1N[C@H]2[C@@H]1[C@]2(C)N=O, barrier 234 ± 3 kJ/mol, energy change 26 ± 3 kJ/mol

---

Reactions of C#CC#CC(C)(Cl)OC
* C#CC#CC(=C)OC.Cl, barrier 156 ± 3 kJ/mol, energy change 74 ± 3 kJ/mol
* C#CC=C=C(C)Cl.C=O, barrier 227 ± 3 kJ/mol, energy change 66 ± 3 kJ/mol
* C#CC1COC(C)=C1Cl, barrier 280 ± 3 kJ/mol, energy change -120 ± 3 kJ/mol
* C=C=C=C1CC1(Cl)OC, barrier 363 ± 3 kJ/mol, energy change 72 ± 3 kJ/mol

---

Reactions of C=CO.O=C(O)CC1CO1
* C[C@H](O)OC(=O)C[C@@H]1CO1, barrier 82 ± 2 kJ/mol, energy change -83 ± 2 kJ/mol
* C=COC(=O)CC1CO1.O, barrier 191 ± 2 kJ/mol, energy change 4 ± 2 kJ/mol

---

Reactions of N#C[C@H]1O[C@H]1c1ccc(N)cc1
* N#CC(=O)Cc1ccc(N)cc1, barrier 211 ± 9 kJ/mol, energy change -86 ± 4 kJ/mol
* N#C[C@H]1O[C@H]1C1=CCC(=N)C=C1, barrier 342 ± 4 kJ/mol, energy change 119 ± 4 kJ/mol

---

Reactions of Cl.c1coc(C2CO2)c1
* OCC(Cl)c1ccco1, barrier 73 ± 3 kJ/mol, energy change -128 ± 3 kJ/mol
* Cl[C@]1([C@@H]2CO2)C=CCO1, barrier 103 ± 3 kJ/mol, energy change -1 ± 3 kJ/mol
* Cl[C@H]1C=C[C@H]([C@@H]2CO2)O1, barrier 132 ± 3 kJ/mol, energy change -2 ± 3 kJ/mol
* Cl[C@]1([C@@H]2CO2)CC=CO1, barrier 138 ± 3 kJ/mol, energy change -10 ± 3 kJ/mol
* Cl[C@H]1C=CO[C@@H]1[C@H]1CO1, barrier 148 ± 3 kJ/mol, energy change 0 ± 3 kJ/mol
* Cl[C@H]1CC=C([C@@H]2CO2)O1, barrier 154 ± 3 kJ/mol, energy change -11 ± 3 kJ/mol
* Cl[C@H]1CC=C([C@H]2CO2)O1, barrier 159 ± 3 kJ/mol, energy change -10 ± 3 kJ/mol
* Cl[C@H]1C=CO[C@@H]1[C@@H]1CO1, barrier 159 ± 3 kJ/mol, energy change 0 ± 3 kJ/mol
* ClCOCc1ccco1, barrier 219 ± 3 kJ/mol, energy change -90 ± 3 kJ/mol